Easiest reactions found, calculated (electronic energies, gas phase; products apart; machine-learned potential, ±2 kJ/mol)

Reactions of CC1(CS)CSC=N1
1. C[C@@]12CS[C@@H](N1)SC2; activation energy 151 kJ/mol, ΔE = -1 kJ/mol
2. C=S.CC1=NCSC1; activation energy 226 kJ/mol, ΔE = 130 kJ/mol
3. [C-]#[N+]C(C)(CS)CS; activation energy 248 kJ/mol, ΔE = 101 kJ/mol
4. CC1(CS)CS[C]N1; activation energy 310 kJ/mol, ΔE = 118 kJ/mol  ([1,2] hydrogen shift)
5. C/C(CCS)=N/C=S; activation energy 327 kJ/mol, ΔE = 76 kJ/mol
6. CC12CSCN1SC2; activation energy 358 kJ/mol, ΔE = 93 kJ/mol
7. C=S.CC1CSC=N1; activation energy 432 kJ/mol, ΔE = 129 kJ/mol